Isomers by computed energy, kcal/mol (electronic energies, gas phase; best shapes found; ±0.6 kcal/mol)

isomer,energy
C=C/C(C)=N\SC(C)=O,0.0
CC=C=NCOC(C)=S,20.2
C/C=C1\CN1SC(C)=O,33.0
C=C(O)SN1C/C1=C\C,49.7

isomer,energy
CC(=C=S)C(F)N=O,0.0
CC(=C=CF)SN=O,10.7
CC(S)=C=C(F)N=O,12.4
C=C=C(S)C(F)N=O,15.7
C=C1S[C@]12[C@H](F)N2O,21.2
CC1=C(C(F)N=O)S1,26.6

isomer,energy
COC(=O)c1c[n+](C)[c-]n1C,0.0
CN1[C]N(C)C2(COC2=O)C1,20.4
C/N=C1\C=C(C(=O)OC)N1C,24.0
[CH2-][n+]1cc(C(=O)OC)n(C)c1,30.4
COC(=O)C1[C]N(C)[C]N1C,51.6

isomer,energy
CC#C/C=C/C(=N)O,0.0
CC1=C2CC2C(=O)N1,7.2
CC#CCC1NC1=O,26.6
CC#CCC1OC1=N,31.2